Calculated reaction path (electronic energies, gas phase; from a machine-learned potential, ±0.6 kcal/mol)

C/C(Cl)=C(\C)CPSN → C/C(Cl)=C(\C)CP=S.N (loss of ammonia)

Reactant (Å):
C 0.713 2.865 1.242
C 0.706 1.823 0.172
Cl 1.872 2.167 -1.083
C -0.065 0.732 0.071
C -1.099 0.365 1.098
C 0.040 -0.233 -1.074
P 1.418 -1.429 -0.745
S 0.809 -3.126 -1.821
N -0.824 -3.369 -1.322
H 0.523 3.845 0.804
H 1.691 2.906 1.720
H -0.041 2.672 1.998
H -1.011 -0.695 1.346
H -1.019 0.934 2.019
H -2.098 0.513 0.686
H -0.890 -0.794 -1.173
H 0.266 0.266 -2.013
H 0.963 -1.849 0.527
H -1.418 -3.416 -2.139
H -0.895 -4.243 -0.819

Transition state (Å), 40.6 kcal/mol above it:
C 0.589 2.738 1.285
C 0.698 1.811 0.119
Cl 2.147 2.115 -0.814
C -0.132 0.832 -0.262
C -1.391 0.501 0.488
C 0.145 -0.051 -1.443
P 1.425 -1.347 -0.938
S 0.640 -3.127 -1.749
N -0.171 -3.467 -0.154
H 0.663 3.772 0.948
H 1.408 2.564 1.982
H -0.351 2.615 1.814
H -1.400 -0.563 0.736
H -1.510 1.058 1.412
H -2.259 0.693 -0.144
H -0.771 -0.546 -1.764
H 0.545 0.521 -2.278
H 0.399 -2.387 0.188
H -1.188 -3.467 -0.206
H 0.155 -4.332 0.271

Product (Å), at -4.5 kcal/mol:
C 0.769 2.514 1.114
C 0.927 1.803 -0.189
Cl 2.319 2.380 -1.077
C 0.145 0.853 -0.728
C -1.057 0.284 -0.034
C 0.471 0.221 -2.057
P 1.745 -1.052 -1.610
S 0.826 -2.746 -1.533
N -1.299 -3.089 1.495
H 0.688 3.587 0.942
H 1.648 2.348 1.738
H -0.110 2.178 1.653
H -0.958 -0.795 0.088
H -1.225 0.710 0.950
H -1.947 0.460 -0.640
H -0.403 -0.253 -2.496
H 0.916 0.938 -2.745
H -1.033 -3.340 2.437
H -2.171 -3.566 1.307
H -0.609 -3.499 0.879

Changing bonds at start, saddle and product (Å; atoms numbered as listed): P7–H18 1.41, 1.85, 5.42; S8–N9 1.73, 1.82, 3.71; N9–H18 2.99, 1.27, 1.01